Calculated relative energies of isomers, kcal/mol (electronic energies, gas phase; best shapes found; machine-learned potential, ±0.6 kcal/mol)

CS[C@@H]1CS[Si@]1(C)Cl  0
CS/C=C\S[SiH](C)Cl  13
CS[C@H](C=S)[Si@@H](C)Cl  27